Calculated reactions, lowest barriers found (gas phase, electronic energies; reactants and products apart; closed-shell steps only)

reactant: N/C(O)=C\P
product: N.O=C=CP
reaction energy: 15.2 ± 0.3 kcal/mol
barrier: 39.4 ± 0.4 kcal/mol

reactant: N/C(O)=C\P
product: NC(=O)CP
reaction energy: -18.3 ± 0.3 kcal/mol
barrier: 44.1 ± 0.4 kcal/mol

reactant: N/C(O)=C\P
product: N=C(O)C=P.[H][H]
reaction energy: 28.5 ± 0.3 kcal/mol
barrier: 52.3 ± 0.4 kcal/mol

reactant: N/C(O)=C\P
product: N=C(O)CP
reaction energy: -7.0 ± 0.3 kcal/mol
barrier: 60.4 ± 0.3 kcal/mol

reactant: N/C(O)=C\P
product: N=C=CP.O
reaction energy: 26.1 ± 0.3 kcal/mol
barrier: 64.3 ± 0.4 kcal/mol


reactant: FC1=C(S)CO1.NC(Cl)SN=S
product: N[C@@H](Cl)SNS[C@]1(F)OCC1=S
reaction energy: -36.5 ± 0.8 kcal/mol
barrier: 3.6 ± 0.8 kcal/mol

reactant: FC1=C(S)CO1.NC(Cl)SN=S
product: N[C@@H](Cl)SN([S-])[C@@]1(F)OCC1=[SH+]
reaction energy: -6.0 ± 2.2 kcal/mol
barrier: 12.6 ± 2.2 kcal/mol

reactant: FC1=C(S)CO1.NC(Cl)SN=S
product: FC1=C(SN=S)CO1.NC(S)Cl
reaction energy: -0.5 ± 2.2 kcal/mol
barrier: 40.8 ± 0.9 kcal/mol


reactant: BCOC(C)C(=O)CN
product: BCO.C=CC(=O)CN
reaction energy: 16.9 ± 0.6 kcal/mol
barrier: 70.4 ± 0.6 kcal/mol


reactant: C=C1COC1(S)CBr
product: C=C(CO)C(=S)CBr
reaction energy: -14.0 ± 0.6 kcal/mol
barrier: 35.1 ± 0.6 kcal/mol

reactant: C=C1COC1(S)CBr
product: Br.C=C1COCC1=S
reaction energy: -3.0 ± 0.6 kcal/mol
barrier: 44.4 ± 0.6 kcal/mol

reactant: C=C1COC1(S)CBr
product: Br.C=C1COC(=S)C1
reaction energy: -13.7 ± 0.6 kcal/mol
barrier: 51.7 ± 0.6 kcal/mol

reactant: C=C1COC1(S)CBr
product: C=C(C[O-])C(=[SH+])CBr
reaction energy: 47.9 ± 2.1 kcal/mol
barrier: 53.0 ± 2.1 kcal/mol

reactant: C=C1COC1(S)CBr
product: C=C(CO)/C(S)=C\Br
reaction energy: -7.7 ± 0.6 kcal/mol
barrier: 53.3 ± 2.1 kcal/mol

reactant: C=C1COC1(S)CBr
product: C[C@@]12CO[C@]1(CBr)S2
reaction energy: -4.2 ± 0.6 kcal/mol
barrier: 58.2 ± 0.6 kcal/mol


reactant: C/C(C(=O)CN)=C(\Cl)C#CO
product: CC1=C(CN)OC(O)=C=C1Cl
reaction energy: -7.2 ± 0.8 kcal/mol
barrier: 15.6 ± 0.8 kcal/mol

reactant: C/C(C(=O)CN)=C(\Cl)C#CO
product: CC(=C=O)C(Cl)=C=C(O)CN
reaction energy: -6.8 ± 0.8 kcal/mol
barrier: 56.9 ± 0.8 kcal/mol

reactant: C/C(C(=O)CN)=C(\Cl)C#CO
product: C=N.CC(=C=O)C(Cl)C#CO
reaction energy: 31.4 ± 0.8 kcal/mol
barrier: 64.1 ± 0.8 kcal/mol


reactant: CC[C@@H]1NC[C@H]1C
product: C/C=C/C(C)CN
reaction energy: -7.7 ± 0.5 kcal/mol
barrier: 87.8 ± 0.5 kcal/mol